Calculated reactions and barriers (gas phase, no zero-point energy; reactants and products apart; machine-learned potential, ±0.04 eV)

C/[C:2](Cl)=C(/N)[OH:3].CCN1CC1[OH:1] → CCN1CC1[OH:1].C[CH:2](Cl)C(N)=[O:3] (exchange): broken O1–H4, O3–H5; formed O1–H5, H4–C2; barrier 0.63 eV   ΔE -1.00 eV